Calculated relative energies of isomers, kcal/mol (gas phase, electronic energies; best shapes found; ±0.5 kcal/mol)

| isomer | energy |
|---|---|
| CSCC1CNCCC1=O | 0.0 |
| C=NCC(CSC)C(C)=O | 15.3 |
| CCNCC(=C=O)CSC | 25.3 |
| CS/C=C/CNCCC=O | 26.0 |
| CSCC1C[NH2+]CC=C1[O-] | 43.5 |

| isomer | energy |
|---|---|
| CCC(C)C(=N)O | 0.0 |
| CCC(C)/N=C/O | 7.9 |
| CCC(C)(N)C=O | 9.7 |
| CCC(=N)C(C)O | 11.2 |
| CCC(C)(O)C=N | 12.2 |
| C=C(CC)C(N)O | 18.1 |
| CC/C(C)=N\CO | 18.5 |
| CC[C@]1(C)N[C@@H]1O | 27.4 |